[1,2] shift of a group, calculated (gas phase, electronic energies; closed-shell steps only; machine-learned potential, ±0.7 kcal/mol)

(reaction energy; kcal/mol)
FN1SN=N/C1=C/Br | F[S+]1N=N/C(=C/Br)[N-]1 | -35.8
[O-]C(O)c1ccc(Cl)cc1 | O=CC1(O)C=C[C-](Cl)C=C1 | 23.3
N#CCC1C(=O)C=CC([O-])=C1C#N | N#CCC1([O-])C=CC(=O)C(C#N)=C1 | 21.9
CC[C@@H]1SNO[C@H]1C | CCC1C(C)OS1=N | -4.2
CSC1(PCBr)CC1 | C=[PH](Br)C1(SC)CC1 | 10.4
CCC[C@@H]1SNCC[C@H]1C | CCCC1C(C)CC[NH+]1[S-] | 11.1
O=C(F)[C@@H]1C[C@@](O)(Cl)C1=O | O=C(F)[C@H]1[C]O[C@](O)(Cl)C1 | 35.5
C=C=NC1=C(C)CC1O | C=C=N[C][C@@]1(C)C[C@H]1O | 39.0